Computed activation energies (gas phase, electronic energies; relative to separate molecules; closed-shell steps only; from a machine-learned potential)

CN(C)/C=C/C=C/C=O
  CN(C)[C@@H]1C=C[C@H]1C=O   barrier 38.5 ± 0.6 kcal/mol
  C=[N+](C)C/C=C\C=C\[O-]   barrier 85.6 ± 2.1 kcal/mol
  CN(C)C/C=C/C=C=O   barrier 104.8 ± 0.6 kcal/mol

* * *

BO.C=C/C=C/CF
  C=CCC(BO)CF   barrier 18.1 ± 0.6 kcal/mol
  OBC/C=C\CCF   barrier 25.5 ± 0.6 kcal/mol
  OB/C=C/C=C/CF.[H][H]   barrier 42.6 ± 0.6 kcal/mol
  BOC(C=C)CCF   barrier 52.5 ± 0.6 kcal/mol
  C/C=C/C(BO)CF   barrier 53.4 ± 0.6 kcal/mol
  OBC/C=C/CCF   barrier 53.8 ± 0.6 kcal/mol
  BOC/C=C\CCF   barrier 60.7 ± 0.6 kcal/mol

* * *

C/C=C\c1cccs1
  C=C/C=C1\CC=CS1   barrier 46.8 ± 0.6 kcal/mol
  c1csc(C2CC2)c1   barrier 69.0 ± 0.6 kcal/mol
  C=C[C@@H]1[C@H]2C=CS[C@@H]12   barrier 72.0 ± 2.1 kcal/mol
  C=CC=C=C/C=C\S   barrier 79.2 ± 0.6 kcal/mol
  C=C/C=C1/C=CCS1   barrier 83.4 ± 0.6 kcal/mol
  CC=C=C=C/C=C\S   barrier 101.6 ± 0.6 kcal/mol
  CC=C=C1C=CCS1   barrier 104.0 ± 0.6 kcal/mol

* * *

C/C=C\SC.O=CO
  CSCC(C)OC=O   barrier 34.3 ± 0.6 kcal/mol

* * *

C=N[C@@H](C)C1=C[C@@H](C)C1
  C=NC(C)C(=C)/C=C/C   barrier 35.2 ± 0.6 kcal/mol
  C#N.CC=C1CC(C)C1   barrier 43.1 ± 0.7 kcal/mol
  CC1=NC[C@H]2[C@@H]1C[C@@H]2C   barrier 62.8 ± 0.7 kcal/mol

* * *

OCC/C=C\C=C/c1ccc(C(F)(F)F)cc1
  OC/C=C/[C@@H]1C[C@@H]1c1ccc(C(F)(F)F)cc1   barrier 66.1 ± 2.3 kcal/mol

* * *

C/C=C/C(C)C.CN(C)C
  CC(C)[C@@H](C)[C@@H](C)N(C)C   barrier 81.3 ± 0.8 kcal/mol

* * *

C=C1C(Cl)ON=C(C)P1Br
  C=C1[CH-]ON=C(C)[P+]1(Cl)Br   barrier 23.2 ± 0.7 kcal/mol
  CC1(N=O)C/C(=C/Cl)P1Br   barrier 53.9 ± 0.8 kcal/mol
  C/C(N=O)=P\Br.C=C=CCl   barrier 63.1 ± 0.7 kcal/mol
  C=C1[N-]OC(Cl)C(C)=[P+]1Br   barrier 67.8 ± 0.7 kcal/mol

* * *

NC#C/N=C\O.S=C1CC(=S)N2N=C1O2
  NC1=C=N[C@@H](O)S[C@@]12CC(=S)N1N=C2O1   barrier 12.8 ± 1.1 kcal/mol
  NC1=C=N[C@@H](O)[C@@]2(CC(=S)C3=NN2O3)S1   barrier 13.7 ± 1.1 kcal/mol

* * *

C=C(C)Oc1ccccc1.NO
  CC(C)(NO)Oc1ccccc1   barrier 48.5 ± 0.8 kcal/mol

* * *

C=C/C=C\C.C=[N+](C)[O-]
  C/C=C\C1CON(C)C1   barrier 14.7 ± 0.6 kcal/mol
  C=C[C@@H]1CN(C)O[C@@H]1C   barrier 16.0 ± 0.6 kcal/mol

* * *

C=C(C)OC(F)(F)F.OO
  CC(C)(OO)OC(F)(F)F   barrier 41.4 ± 0.7 kcal/mol
  CC(COO)OC(F)(F)F   barrier 54.9 ± 0.8 kcal/mol